Computed reactant, transition state and product (gas phase, electronic energies; from a machine-learned potential, ±0.03 eV)

CB1C(F)=C1C#CCl → C=BC(F)=C=C=CCl

Start (Å)
C -1.191 1.696 -0.804
B -0.482 0.326 -0.667
C -0.066 -1.008 -1.105
F 0.042 -2.052 -1.899
C 0.356 -0.649 0.121
C 1.095 -1.084 1.231
C 1.725 -1.431 2.201
Cl 2.577 -1.905 3.509
H -0.810 2.231 -1.675
H -1.064 2.327 0.072
H -2.259 1.550 -0.974

Saddle point (Å), 2.44 eV above the start
C -0.699 1.259 -0.205
B -0.566 0.092 -1.070
C -0.243 -1.194 -1.656
F -0.383 -1.976 -2.711
C 0.369 -1.303 -0.492
C 0.890 -1.166 0.722
C 0.829 -0.176 1.563
Cl 1.427 0.129 3.104
H -0.154 2.163 -0.457
H 0.111 0.718 0.947
H -1.656 1.456 0.266

Product (Å), 1.08 eV from the start
C -1.669 1.539 -1.939
B -0.946 0.435 -1.524
C -0.146 -0.732 -1.007
F 0.007 -1.835 -1.775
C 0.426 -0.717 0.195
C 0.941 -0.639 1.342
C 1.477 -0.550 2.545
Cl 2.406 -1.819 3.229
H -1.211 2.358 -2.479
H 1.366 0.322 3.171
H -2.730 1.640 -1.749

Changing bonds at start, saddle and product (Å; atoms numbered as listed): C1–H10 1.09, 1.51, 6.07; B2–C5 1.51, 1.78, 2.48; C7–H10 5.14, 1.30, 1.08


CCC(OC)C(=O)C#N → C=O.CC/C=C(/O)C#N (loss of formaldehyde)

Start (Å)
C 1.416 -1.357 -0.906
C 0.895 -1.250 0.520
C -0.126 -0.134 0.715
O 0.461 1.090 0.365
C -0.261 2.204 0.859
C -1.360 -0.425 -0.129
O -2.214 -1.213 0.188
C -1.451 0.289 -1.422
N -1.552 0.840 -2.435
H 1.839 -0.411 -1.236
H 0.628 -1.638 -1.605
H 2.190 -2.118 -0.966
H 1.716 -1.046 1.207
H 0.428 -2.185 0.833
H -0.464 -0.125 1.757
H 0.260 3.094 0.522
H -0.292 2.187 1.951
H -1.285 2.227 0.473

Saddle point (Å), 2.41 eV above the start
C 1.618 -0.940 -1.136
C 1.094 -1.193 0.271
C -0.130 -0.433 0.693
O 0.347 1.184 0.647
C -0.429 2.031 1.252
C -1.310 -0.252 -0.075
O -2.260 0.444 0.528
C -1.354 -0.310 -1.503
N -1.453 -0.403 -2.655
H 1.728 0.127 -1.324
H 0.966 -1.353 -1.899
H 2.595 -1.406 -1.243
H 1.867 -0.944 0.998
H 0.871 -2.254 0.410
H -0.357 -0.538 1.750
H -0.582 2.982 0.756
H -0.565 1.943 2.331
H -1.815 1.343 0.892

Product (Å), 0.43 eV from the start
C 1.422 -1.831 -1.559
C 1.252 -1.522 -0.081
C 0.141 -0.602 0.332
O -1.133 1.803 2.672
C -0.955 2.971 2.415
C -0.767 0.054 -0.403
O -1.728 0.874 0.112
C -0.873 0.002 -1.837
N -0.998 0.003 -2.988
H 1.624 -0.933 -2.140
H 0.538 -2.306 -1.980
H 2.264 -2.509 -1.689
H 2.182 -1.098 0.308
H 1.113 -2.456 0.470
H 0.061 -0.438 1.403
H -1.062 3.353 1.391
H -0.679 3.686 3.201
H -1.571 0.976 1.065

Bond lengths, start to saddle to product (Å; atoms in order): C3–O4 1.40, 1.69, 3.59; C5–H18 1.09, 1.59, 2.49; O7–H18 3.57, 1.07, 0.97


CCC1(C)CCC1(F)F → CCC1(C)CC=C1F.F (loss of hydrogen fluoride)

Start (Å)
C 0.292 -0.844 -1.953
C -0.828 -0.464 -0.991
C -0.438 0.174 0.343
C -1.685 0.569 1.111
C 0.663 1.270 0.226
C 1.734 0.249 0.690
C 0.595 -0.650 1.143
F 0.395 -0.570 2.489
F 0.687 -1.974 0.864
H -0.136 -1.254 -2.866
H 0.951 -1.600 -1.530
H 0.895 0.018 -2.238
H -1.428 -1.350 -0.774
H -1.493 0.245 -1.490
H -2.328 -0.296 1.282
H -2.251 1.304 0.538
H -1.437 1.003 2.077
H 0.806 1.702 -0.761
H 0.513 2.068 0.950
H 2.417 0.556 1.476
H 2.279 -0.197 -0.135

Saddle point (Å), 2.98 eV above the start
C 0.089 -0.895 -2.057
C -0.937 -0.405 -1.042
C -0.392 0.178 0.275
C -1.527 0.525 1.215
C 0.723 1.261 0.061
C 1.759 0.258 0.612
C 0.726 -0.687 0.778
F 0.758 -0.259 2.759
F 0.745 -1.973 0.900
H -0.419 -1.236 -2.957
H 0.671 -1.734 -1.675
H 0.783 -0.109 -2.351
H -1.609 -1.225 -0.783
H -1.554 0.377 -1.491
H -2.115 -0.362 1.445
H -2.180 1.255 0.736
H -1.140 0.927 2.146
H 0.857 1.534 -0.982
H 0.594 2.153 0.668
H 1.588 0.295 1.864
H 2.785 0.080 0.329

Product (Å), 0.90 eV from the start
C -0.011 -0.877 -2.246
C -1.004 -0.400 -1.195
C -0.383 0.054 0.125
C -1.455 0.339 1.165
C 0.719 1.172 0.006
C 1.728 0.146 0.510
C 0.772 -0.781 0.605
F 1.256 0.790 3.438
F 0.778 -2.057 0.968
H -0.531 -1.150 -3.162
H 0.540 -1.752 -1.902
H 0.716 -0.105 -2.497
H -1.708 -1.206 -0.976
H -1.597 0.429 -1.586
H -2.023 -0.564 1.386
H -2.150 1.090 0.789
H -1.021 0.707 2.095
H 0.891 1.521 -1.009
H 0.547 2.021 0.667
H 1.347 0.417 2.594
H 2.794 0.164 0.675

Changing bonds at start, saddle and product (Å; atoms numbered as listed): C6–H20 1.09, 1.26, 2.14; C7–F8 1.36, 2.03, 3.27; F8–H20 2.53, 1.34, 0.93